Lowest calculated barriers found (gas phase, no zero-point energy; relative to separate molecules; machine-learned potential, ±3 kJ/mol)

From N[C@@H]1C[C@@H]2CN21.O=C(F)CF

| product | barrier (kJ/mol) | reaction energy (kJ/mol) | kind |
|---|---|---|---|
| O[C@@](F)(CF)N[C@@H]1C[C@@H]2CN21 | 130 | -39 | addition |
| [CH2-][N+]1(C(=O)CF)C(N)CC1F | 238 | +130 |  |